Easiest reactions found, calculated (electronic energies, gas phase; from a machine-learned potential)

Start: CC[C@@H](CN)C[C@@H]1CO1

| product | reaction energy (kcal/mol) | barrier (kcal/mol) |
|---|---|---|
| CC[C@H]1C[NH2+][C@H](C[O-])C1 | 32 ± 1 | 37 ± 1 |
| CCC(CN)CC(C)=O | -31 ± 1 | 62 ± 2 |
| CCC(/C=C/CO)CN | -10 ± 1 | 63 ± 1 |
| CCC(/C=C\CO)CN | -10 ± 1 | 67 ± 1 |